Calculated reactions, lowest barriers found (gas phase, no zero-point energy; products apart; closed-shell steps only)

reaction, barrier, reaction energy (kJ/mol)
N#C/C=C/C(=O)CC(F)F >> F.N#C/C=C/C(=O)/C=C/F  264 ± 3  +79 ± 3
N#C/C=C/C(=O)CC(F)F >> N#CC=C=C(O)CC(F)F  304 ± 3  +102 ± 3
N#C/C=C/C(=O)CC(F)F >> N=C=C[C@H]1C(=O)[C@@H]1C(F)F  423 ± 3  +210 ± 3
N#C/C=C/C(=O)CC(F)F >> N=C=C=CC(=O)CC(F)F  460 ± 3  +154 ± 3
C=CC(=O)CCCO >> O=C1CCCOCC1  239 ± 1  -35 ± 1
C=CC(=O)CCCO >> C=C.O=C1CCCO1  293 ± 1  -5 ± 1
C=CC(=O)CCCO >> C=C/C(O)=C/CCO  299 ± 1  +20 ± 1
C=CC(=O)CCCO >> C=CCC(=O)C=C.O  300 ± 1  +55 ± 1
C=CC(=O)CCCO >> C=C=C(O)CCCO  303 ± 1  +108 ± 1
C=CC(=O)CCCO >> OC1=CCOCCC1  316 ± 1  +11 ± 1
C=CC(=O)CCCO >> C=CC(=O)CC.C=O  395 ± 1  +77 ± 1